Computed reactions and their energies (gas phase, electronic energies; reactants and products apart; closed-shell steps only; ±3 kJ/mol)

From C/C(CS)=N/CC=N
→ C/C(=C\S)N1CC1N: ΔE = +73 kJ/mol
→ CC1(CS)N=CCN1: ΔE = -56 kJ/mol
→ C#N.C=NC(C)CS: ΔE = +49 kJ/mol
→ C/C(CS)=N/C=C/N: ΔE = -10 kJ/mol
→ C=N.C=NC1(C)CS1: ΔE = +110 kJ/mol
From C=CN(N)C(=N)C(=C)C
→ CC(=C=N)CC/C=N/N: ΔE = +34 kJ/mol
From C[C@H]1[C@@H](F)CCC[C@@]1(C)[SiH3]
→ C[C@H]1C=CCC[C@@]1(C)[SiH3].F: ΔE = +59 kJ/mol
From C[C@H]1C[C@@]1(Cl)C(=O)OC(=O)Cl
→ C=CC/C(Cl)=C(\O)OC(=O)Cl: ΔE = +54 kJ/mol
→ C=C(C(=O)OC(=O)Cl)C(C)Cl: ΔE = -36 kJ/mol
→ C/C=C\C(Cl)=C(/O)OC(=O)Cl: ΔE = +42 kJ/mol
→ CC(COC(=O)Cl)C(Cl)=C=O: ΔE = +36 kJ/mol
From BOC[C@](O)(C=N)[C@H](O)CC
→ BOC/C(O)=C/N.CCC=O: ΔE = +65 kJ/mol
→ BOCC(O)(C=N)/C=C/C.O: ΔE = +54 kJ/mol
→ C=[NH+][BH2-]OCC(=O)C(O)CC: ΔE = -1 kJ/mol
→ BOCC(=C=N)C(O)CC.O: ΔE = +92 kJ/mol
→ BOCC(O)C=N.CCC=O: ΔE = +83 kJ/mol
From CCN1[C]C=N1.CP(Br)C=C=O
→ CCN1N=CC1C(=C=O)P(C)Br: ΔE = -327 kJ/mol